Lowest calculated barriers found (gas phase, electronic energies; reactants and products apart; closed-shell steps only)

Reactions of C1CN=NC1.CC#CCC=N
- CC#CCC(N)N1CCC=N1: ΔE -0.93 ± 0.03 eV, activation energy 1.52 ± 0.03 eV
- C/C(=C\CC=N)N1CCC=N1: ΔE -1.58 ± 0.03 eV, activation energy 1.77 ± 0.03 eV
- C/C=C(\CC=N)N1CCC=N1: ΔE -1.53 ± 0.03 eV, activation energy 1.78 ± 0.03 eV
Reactions of CC(C)(C)/N=N/CN
- CC(C)(C)N/N=C/N: ΔE -0.21 ± 0.02 eV, activation energy 2.73 ± 0.03 eV
- CC(C)(C)[N-]NC=[NH2+]: ΔE 0.79 ± 0.02 eV, activation energy 2.97 ± 0.02 eV
Reactions of CON([C@H](C)Br)[C@H](C)SC
- Br.C=CN(OC)C(C)SC: ΔE 0.79 ± 0.03 eV, activation energy 1.10 ± 0.03 eV
- CO[C@H](C)N(Br)[C@H](C)SC: ΔE -0.54 ± 0.03 eV, activation energy 2.22 ± 0.03 eV
- C=CN(OC)C(C)Br.CS: ΔE 0.81 ± 0.03 eV, activation energy 2.40 ± 0.03 eV
- CO.CS/C(C)=N/C(C)Br: ΔE -1.22 ± 0.03 eV, activation energy 2.46 ± 0.03 eV
- CO.CSC(C)/N=C(\C)Br: ΔE -0.91 ± 0.03 eV, activation energy 2.58 ± 0.03 eV
Reactions of C/C=C/C(F)(Br)C(C)C
- CC(Br)/C=C(/F)C(C)C: ΔE -0.02 ± 0.03 eV, activation energy 1.60 ± 0.03 eV
- Br.C=C/C=C(\F)C(C)C: ΔE 0.77 ± 0.03 eV, activation energy 1.85 ± 0.03 eV
- C/C=C/C(Br)=C(C)C.F: ΔE 0.48 ± 0.03 eV, activation energy 2.86 ± 0.03 eV
- CC=C=C(Br)C(C)C.F: ΔE 1.13 ± 0.03 eV, activation energy 3.16 ± 0.03 eV
Reactions of C=N[C@H]1C(=N)[C@H](O)[C@@H]1F
- C=N/C=C/F.N=C=CO: ΔE 1.58 ± 0.03 eV, activation energy 2.53 ± 0.03 eV
- C=N[C@H]1N[C][C@H](O)[C@@H]1F: ΔE 0.76 ± 0.03 eV, activation energy 2.75 ± 0.09 eV
- C=N[C@@H](C#N)[C@@H](F)[CH-][OH2+]: ΔE 2.15 ± 0.03 eV, activation energy 3.22 ± 0.03 eV
Reactions of C=C(N)PC=O.CCP1NC1Cl
- CC(=N)PC=O.CCP1=CN=1.Cl: ΔE 0.75 ± 0.04 eV, activation energy 1.23 ± 0.04 eV
- Cl.[CH]NP(CC)NC(=C)PC=O: ΔE 0.77 ± 0.04 eV, activation energy 1.76 ± 0.04 eV
Reactions of FC1=C(Br)CCC1=S
- C=C(Br)/C(F)=C1\CS1: ΔE 1.31 ± 0.03 eV, activation energy 2.67 ± 0.02 eV
- FC1=C(Br)CC=C1S: ΔE 0.27 ± 0.03 eV, activation energy 2.78 ± 0.03 eV
- FC1=C(S)CC=C1Br: ΔE 0.27 ± 0.02 eV, activation energy 3.18 ± 0.02 eV
- F[C@]12C(=S)C[C@H]1[C@H]2Br: ΔE 1.57 ± 0.02 eV, activation energy 3.25 ± 0.09 eV
- C/C=C(/Br)C(F)=C=S: ΔE 1.46 ± 0.02 eV, activation energy 4.45 ± 0.03 eV
Reactions of CC[C@]1(Cl)C[C@@H]1C(C)=S
- C/C=C(/Cl)C/C=C(\C)S: ΔE -0.03 ± 0.03 eV, activation energy 1.89 ± 0.03 eV
- CCC1=CC1C(C)=S.Cl: ΔE 1.70 ± 0.03 eV, activation energy 3.14 ± 0.03 eV
Reactions of OC1OCOC1=S
- C=O.O=C1SC1O: ΔE 1.35 ± 0.02 eV, activation energy 1.85 ± 0.02 eV
- S[C@]12OCO[C@H]1O2: ΔE 1.07 ± 0.02 eV, activation energy 2.01 ± 0.02 eV
- O=C1OCOC1S: ΔE -0.43 ± 0.02 eV, activation energy 2.10 ± 0.02 eV
- O=CC(=S)OCO: ΔE 0.24 ± 0.02 eV, activation energy 2.14 ± 0.02 eV
- OCOC1OC1=S: ΔE 1.15 ± 0.02 eV, activation energy 2.85 ± 0.02 eV
- OC1=C(S)OCO1: ΔE 0.69 ± 0.02 eV, activation energy 3.25 ± 0.02 eV
- O=COC(O)C=S: ΔE -0.12 ± 0.02 eV, activation energy 3.39 ± 0.02 eV
Reactions of CCO[C@H]1CCNS[C@@H]1C=O
- CCOC(/C=C\O)CCN=S: ΔE 1.49 ± 0.09 eV, activation energy 1.90 ± 0.09 eV
- CCO[C@H]1CCN2S[C@@H]1[C@H]2O: ΔE 0.71 ± 0.03 eV, activation energy 3.48 ± 0.03 eV
Reactions of CC([SiH3])(Cl)CC=O
- CC(CC=O)[SiH2]Cl: ΔE -1.73 ± 0.02 eV, activation energy 1.90 ± 0.02 eV
- C/C([SiH3])=C\C=O.Cl: ΔE 0.65 ± 0.02 eV, activation energy 2.19 ± 0.02 eV
- C=C([SiH3])CC=O.Cl: ΔE 0.76 ± 0.02 eV, activation energy 2.20 ± 0.02 eV
- CC([SiH3])(Cl)/C=C/O: ΔE 0.30 ± 0.02 eV, activation energy 2.90 ± 0.02 eV
- O=CCC([SiH3])CCl: ΔE -0.03 ± 0.02 eV, activation energy 2.99 ± 0.02 eV
Reactions of CC(C)=C1COCN1
- C=NC(CO)=C(C)C: ΔE 0.40 ± 0.02 eV, activation energy 2.92 ± 0.02 eV
- CC1(C)C2COCN21: ΔE 0.43 ± 0.02 eV, activation energy 3.05 ± 0.02 eV
- C=C(NC=O)C(C)C: ΔE -0.76 ± 0.02 eV, activation energy 3.30 ± 0.09 eV